Loss of water, calculated barrier and reaction energy (electronic energies, gas phase; products apart; closed-shell steps only)

(barrier, reaction energy; kcal/mol)
CC(C(O)=S)C(=C=O)CO>>C=C1C(=O)SC(=O)C1C.O  36.3 ± 0.7  -22.3 ± 0.7
NNCNSC(O)S>>NNCNSC=S.O  38.7 ± 0.6  +6.3 ± 0.6
CC(C)CNC(O)[SiH3]>>CC(C)C/N=C\[SiH3].O  49.9 ± 0.6  +10.7 ± 0.6
C#C[Si@@H](N)[C@@H](C)O>>C#C[SiH](N)C=C.O  64.7 ± 0.5  +9.8 ± 0.5
COC(SO)N(C)CO>>COC(=S)N(C)CO.O  65.9 ± 0.6  -25.5 ± 0.6
OCCC(O)Cl>>C=CC(O)Cl.O  71.3 ± 0.4  +14.6 ± 0.4
CO[C@H]([C@H](O)CO)[C@@H](S)Br>>C=C(O)[C@@H](OC)[C@@H](S)Br.O  72.8 ± 0.7  +9.2 ± 0.7
CC(=C=O)C(Cl)CO>>C=C(Cl)C(C)=C=O.O  73.7 ± 0.6  +9.9 ± 0.6
CCC(O)Cl>>C/C=C\Cl.O  78.5 ± 0.3  +16.5 ± 0.3
C/N=C/C(O)CF>>C/N=C/C=C\F.O  79.2 ± 0.5  +14.5 ± 0.5
OCC(O)Cl>>C=C(O)Cl.O  80.0 ± 0.3  +13.4 ± 0.3
OC(Cl)C1CCC1>>ClC=C1CCC1.O  80.8 ± 0.5  +17.4 ± 0.5